Easiest reactions found, calculated (electronic energies, gas phase; reactants and products apart)

{"reactant": "C=c1nnn(C)c1=C=N", "reactions_kj_mol": [{"product": "Cc1nnn(C)c1C#N", "barrier": 97, "reaction_energy": -222, "error": 3, "type": "[1,5] hydrogen shift"}, {"product": "CN1N=NC2=C1C(=N)C2", "barrier": 124, "reaction_energy": -17, "error": 3, "type": "ring closure (ring of 4)"}, {"product": "C=C=C(C#[NH+])[N-]C.N#N", "barrier": 154, "reaction_energy": 41, "error": 3, "type": "retro-[3+2] cycloaddition"}, {"product": "C=C1N=NN(C)C12C=N2", "barrier": 229, "reaction_energy": 64, "error": 9}]}
{"reactant": "C[C@H](S)[C@](C)(F)N(CN)CO", "reactions_kj_mol": [{"product": "C=O.C[C@H](S)[C@](C)(F)NCN", "barrier": 201, "reaction_energy": 66, "error": 3, "type": "loss of formaldehyde"}, {"product": "C=N.C[C@H](S)[C@](C)(F)NCO", "barrier": 274, "reaction_energy": 77, "error": 3}]}
{"reactant": "C1=NCCCS1.N=C(O)C=O", "reactions_kj_mol": [{"product": "O=C/C(O)=N/C1NCCCS1", "barrier": 178, "reaction_energy": -44, "error": 3, "type": "addition"}]}
{"reactant": "NC1(F)NP1Cl.O=C(O)C1CN1", "reactions_kj_mol": [{"product": "OC(O)(N[C@]1(F)NP1Cl)[C@H]1CN1", "barrier": 179, "reaction_energy": 11, "error": 4, "type": "addition"}]}